Isomers, calculated energies in eV (gas phase, no zero-point energy; best shapes found; from a machine-learned potential)

isomer,energy
CNC(=O)/C(=C/S)CCO,0.00
CN/C(O)=C(\C=S)CCO,0.56 ± 0.03
CN/C(O)=C1\CCOC1S,0.80 ± 0.03

isomer,energy
NC=C=C(Cl)C1=CC=CC1,0.00
NC#CC(Cl)=C1CC=CC1,0.29 ± 0.03
NC#C[C@]1(Cl)[C@@H]2C=CC[C@@H]21,0.80 ± 0.03

isomer,energy
CC(OC=O)C(=O)O,0.00
CC(O)C(=O)OC=O,0.58 ± 0.01
C=CC(O)(O)OC=O,0.90 ± 0.01
C[C@@H]1O[C@@]1(O)OC=O,1.43 ± 0.01

isomer,energy
C=C(C)[BH-]1C[S+]1C,0.00
B/C=C(/C)CSC,0.46 ± 0.02
B/C=C(\C)CSC,0.47 ± 0.02
BC/C(C)=C\SC,0.62 ± 0.02
BCC(=C)CSC,0.76 ± 0.02
CSCC1(C)BC1,1.27 ± 0.02

isomer,energy
CC/C(Cl)=C\C#CC(C)C,0.00
CC1(C)C=C=CC(Cl)CC1,0.01 ± 0.03
CCC(Cl)C=C=C=C(C)C,0.39 ± 0.03
CC(C)C#C[C@@H]1[C@@H](C)[C@H]1Cl,0.51 ± 0.03

isomer,energy
O=C1CN[C@@H](O)[C@H]1O,0.00
O=C1CN[C@@H](O)[C@@H]1O,0.17 ± 0.02
NCC(=O)/C(O)=C\O,0.23 ± 0.02
NC/C(O)=C(\O)C=O,0.31 ± 0.02
NCC(=O)C(O)C=O,0.33 ± 0.02
N/C=C1\O[C@@H](O)[C@@H]1O,1.25 ± 0.02

isomer,energy
CC1(S)CCO/C1=N/C=O,0.00
CC1(S)CCOC=NC1=O,0.12 ± 0.03
C/C(S)=C1/OCCN1C=O,0.41 ± 0.03
C=CO/C=N\C(=O)C(C)S,0.99 ± 0.03
C/C(S)=C1\N=COCCO1,1.11 ± 0.03
C=C(S)C1=NCOCCO1,1.27 ± 0.03
C=CO/C=N\C(O)=C(/C)S,1.48 ± 0.03

isomer,energy
C[C@@]1(F)CSC[C@@H](S)C1,0.00
C[C@@]1(F)CS[C@](C)(S)C1,0.09 ± 0.03
CC(=S)CC(C)(F)CS,0.66 ± 0.03
C=C(S)CC(C)(F)CS,0.81 ± 0.03

isomer,energy
S=CCCC1CCN=C1CBr,0.00
Br/C=C1/C2CCCSN1CC2,0.19 ± 0.03
C=CCC1CCN(S)/C1=C\Br,0.92 ± 0.03

isomer,energy
CC1=CN(CCl)C=CO1,0.00
C=C1OC=CN(C)C1Cl,0.08 ± 0.03
C=C1OCC=[N+](C)[C-]1Cl,1.27 ± 0.03
C=C1OC[C]N(C)C1Cl,1.61 ± 0.03
C=C1OC=C[NH+](C)[C-]1Cl,2.45 ± 0.03